Hydrogen transfer between molecules: 15 computed examples (gas phase, no zero-point energy; relative to the pair in contact; products in contact; ±0.8 kcal/mol)

(reaction energy; kcal/mol)
C=[NH2+].FC(F)(F)c1ccccn1 | C=N.FC(F)(F)c1cccc[nH+]1 | 0.4
FC(F)c1ccccn1.[OH-] | FC(F)c1c[c-]ccn1.O | -0.4
C[O-].FC(F)(F)c1ccccn1 | CO.FC(F)(F)c1c[c-]ccn1 | 1.7
C#CCc1ccccn1.[OH-] | C#CCc1c[c-]ccn1.O | 1.2
C#Cc1ccccn1.C=C[O-] | C=CO.[C-]#Cc1ccccn1 | 2.1
FCc1ccccn1.[OH-] | FCC1=C=CC=C[N-]1.O | 3.6
CC#Cc1ccccn1.C[O-] | CC#CC1=C=CC=C[N-]1.CO | 4.9
C=Cc1ccccn1.C[O-] | C=Cc1c[c-]ccn1.CO | 7.6
C=CCc1ccccn1.C[O-] | C=C/C=C1\C=CC=C[N-]1.CO | -10.8
[OH-].c1ccc(-c2cccs2)nc1 | O.[c-]1ccnc(-c2cccs2)c1 | 6.6
CC(C)c1ccccn1.C[O-] | CC(C)C1=CC=C=C[N-]1.CO | 10.8
C=CCc1ccccn1.[CH2-]C#N | C=CCC1=CC=C=C[N-]1.CC#N | 16.5
COc1ccccn1.[CH2-]C#N | CC#N.[CH2-]Oc1ccccn1 | 18.5
C=CCc1ccccn1.[CH2-]C#N | C=[C-]Cc1ccccn1.CC#N | 25.4
C=C/C=C/B(O)O.C=[N+]([O-])[O-] | C=C=CC=[B-](O)O.C[N+](=O)[O-] | 36.5